Lowest calculated barriers found (electronic energies, gas phase; products apart; closed-shell steps only; machine-learned potential, ±2 kJ/mol)

reaction, barrier, reaction energy (kJ/mol)
NCC1=CC(Cl)C1 -> C=C(/C=C/Cl)CN | 141 | -31
NCC1=CC(Cl)C1 -> NCC1(Cl)C=CC1 | 186 | -2
NCC1=CC(Cl)C1 -> Cl.N/C=C1\C=CC1 | 191 | 68
NCC1=CC(Cl)C1 -> Cl.NCC1=CC=C1 | 266 | 230
NCC1=CC(Cl)C1 -> NCC1=CC1CCl | 318 | 98
NCC1=CC(Cl)C1 -> Cl[C@@H]1C[C@]2(CN2)C1 | 341 | 36
NCC1=CC(Cl)C1 -> Cl[C@@H]1C[C@@]2(CN2)C1 | 341 | 34
NCC1=CC(Cl)C1 -> C=N.ClC1C=CC1 | 461 | 107
CNO[C@H](F)C[C@H](C)S -> C=N.C[C@H](S)C[C@H](O)F | 247 | -70
CNO[C@H](F)C[C@H](C)S -> C=CCC(F)ONC.S | 319 | 95
CNO[C@H](F)C[C@H](C)S -> CC(S)/C=C/F.CNO | 340 | 115
CNO[C@H](F)C[C@H](C)S -> CNOC(F)CCCS | 393 | 8
C=NC(C)N(C)CC -> C/C=N/C.C/C=N\C | 164 | 52
C=NC(C)N(C)CC -> C/C=N/C.C=NCC | 181 | 54
C=NC(C)N(C)CC -> C/C=N/CN(C)CC | 215 | -8
C=NC(C)N(C)CC -> C=C.C=NC(C)NC | 289 | 94